[4+2] cycloaddition: 10 computed examples (gas phase, electronic energies; relative to separate molecules; ±0.8 kcal/mol)

reaction energy in kcal/mol
- C=CO.ClCOc1ccccc1 → O[C@H]1C[C@@]2(OCCl)C=C[C@@H]1C=C2: 4.8
- C=CC(=C)C.Nc1ccc(CCl)cc1 → CC1=CC[C@H]2C(N)=CC=C(CCl)[C@H]2C1: -13.4
- N#Cc1ccc(CCl)cc1.c1ccoc1 → N#C[C@@]12C=C[C@@](CCl)(C=C1)[C@H]1C=CO[C@H]12: 16.5
- C=CC(=C)C.ClCc1ccc(Cl)cc1 → C=C[C@]1(C)C[C@@H]2C=C(CCl)[C@H]1C=C2Cl: 4.0
- C=CC(=C)OC.CC(=O)CCl → COC1=CCC(C)(CCl)OC1: -22.8
- ClCc1cccs1.c1cc[nH]c1 → ClC[C@]12SC=C[C@H]1[C@@H]1C=C[C@H]2N1: 12.7
- C=CC=C.C=CCCCl → ClCCC1CC=CCC1: -44.3
- N#CC1(Br)C=C1.SC1=CC=CC1 → S[C@]12C=C[C@H](C1)N=C2C1(Br)C=C1: -5.9
- C#N.COc1ccc(CCl)cc1 → CO[C@@]12C=C[C@@](CCl)(C=C1)N=C2: 25.3
- C=C/N=N/N.OC=C=C=CP → NN1N=CCC(=C=CO)C1P: -32.3